Calculated reactions, lowest barriers found (gas phase, no zero-point energy; reactants and products apart; machine-learned potential)

**CC(Cl)/C(O)=N\C[SiH3]**
→ CC(Cl)C(=O)NC[SiH3]: ΔE -63 ± 2 kJ/mol; Ea = 154 ± 2 kJ/mol
**CC(=S)SCOCBr**
→ C=O.[CH2-][S+](Br)C(C)=S: ΔE 197 ± 2 kJ/mol; Ea = 208 ± 3 kJ/mol
→ C=C(S)SCOCBr: ΔE 52 ± 2 kJ/mol; Ea = 261 ± 2 kJ/mol
→ C=S.CC(=S)OCBr: ΔE 88 ± 2 kJ/mol; Ea = 283 ± 2 kJ/mol
→ C=C=S.SCOCBr: ΔE 138 ± 2 kJ/mol; Ea = 293 ± 2 kJ/mol
→ C=O.CC(=S)SCBr: ΔE 54 ± 2 kJ/mol; Ea = 336 ± 3 kJ/mol
→ CBr.CC(=S)SC=O: ΔE 23 ± 2 kJ/mol; Ea = 358 ± 2 kJ/mol
**C#CN(S)N=C.O=C(Br)CCl**
→ C=NN(S)[C]C(Br)C(=O)CCl: ΔE -17 ± 3 kJ/mol; Ea = 73 ± 3 kJ/mol
→ C=NN(S)C(=C)O/C(Br)=C/Cl: ΔE -80 ± 3 kJ/mol; Ea = 140 ± 3 kJ/mol
**C#C[C@@H](CC)[C@@](C)(N)CC**
→ C=C=CCC.CCC(C)=N: ΔE 60 ± 3 kJ/mol; Ea = 208 ± 3 kJ/mol
→ C=C.C=C=CC(C)(N)CC: ΔE 101 ± 3 kJ/mol; Ea = 253 ± 3 kJ/mol
→ C=C1[C@@H](CC)[C@@](C)(N)[C@H]1C: ΔE -44 ± 3 kJ/mol; Ea = 372 ± 9 kJ/mol
**C1CC2(CCS2)N1**
→ SCCC1=NCC1: ΔE -10 ± 2 kJ/mol; Ea = 120 ± 2 kJ/mol
→ C=C.S=C1CCN1: ΔE 45 ± 2 kJ/mol; Ea = 248 ± 2 kJ/mol
→ C=C1CCSCN1: ΔE -77 ± 2 kJ/mol; Ea = 255 ± 9 kJ/mol
**CC#C/C(=C/Br)OC(O)=S**
→ CC#CC(=O)CBr.O=C=S: ΔE -89 ± 3 kJ/mol; Ea = 155 ± 3 kJ/mol
→ CC#C/C(O)=C/Br.O=C=S: ΔE -63 ± 3 kJ/mol; Ea = 171 ± 3 kJ/mol
→ C=CC1=C(OC(O)=S)C1Br: ΔE 63 ± 3 kJ/mol; Ea = 318 ± 3 kJ/mol
→ CC1=C=C2O[C@@]1(O)S[C@H]2Br: ΔE 249 ± 3 kJ/mol; Ea = 325 ± 3 kJ/mol